Lowest calculated barriers found (gas phase, no zero-point energy; products apart; closed-shell steps only)

N[C@@]1(CO)C=C[C@@H]1CCl
* N/C(=C/C=C/CCl)CO, barrier 1.08 ± 0.03 eV, energy change -0.58 ± 0.03 eV
* N/C(=C\C=C/CCl)CO, barrier 1.86 ± 0.03 eV, energy change -0.59 ± 0.03 eV
* C=CC(CCl)C(=N)CO, barrier 3.06 ± 0.09 eV, energy change -0.42 ± 0.03 eV
* N[C@@]12CO[C@@H](C1)[C@@H]2CCl, barrier 3.16 ± 0.03 eV, energy change -0.19 ± 0.03 eV
* N=C1CC=CC1CCl.O, barrier 3.20 ± 0.03 eV, energy change -0.78 ± 0.03 eV
* OC[C@]12N[C@H]1C[C@@H]2CCl, barrier 3.61 ± 0.03 eV, energy change +0.38 ± 0.03 eV
* C=O.N[C@H]1C=C[C@@H]1CCl, barrier 4.38 ± 0.03 eV, energy change +0.99 ± 0.03 eV

CC[C@@]1(N(C)S)[C@H](F)[C@@H]1N
* CCC(C(F)C=N)[NH+](C)[S-], barrier 2.42 ± 0.03 eV, energy change -0.24 ± 0.03 eV

C=CC=C=C(N)CS
* C=C/C=C/C1(N)CS1, barrier 1.04 ± 0.02 eV, energy change -0.67 ± 0.02 eV
* C/C=C\C1=C(CS)N1, barrier 2.70 ± 0.03 eV, energy change +1.52 ± 0.02 eV
* C=CCC1=C(N)CS1, barrier 2.84 ± 0.03 eV, energy change -0.46 ± 0.03 eV
* NC1=C=CCCSC1, barrier 3.02 ± 0.02 eV, energy change -0.15 ± 0.02 eV

CC1=CC(C)(C)C1P
* CC(C)=C/C(C)=C\P, barrier 1.58 ± 0.02 eV, energy change -0.32 ± 0.03 eV
* CC1(C)C[C@@]2(C)P[C@@H]12, barrier 2.51 ± 0.03 eV, energy change -0.16 ± 0.02 eV

CCNC(C)(C#N)C#N
* C=C(C#N)C#N.CCN, barrier 3.06 ± 0.03 eV, energy change +0.83 ± 0.03 eV
* C=C.CC(N)(C#N)C#N, barrier 3.49 ± 0.03 eV, energy change +0.95 ± 0.03 eV
* CC1(C#N)NCCC1=N, barrier 4.06 ± 0.03 eV, energy change -0.25 ± 0.03 eV
* CCNC1(C#N)CC1=N, barrier 4.98 ± 0.03 eV, energy change +1.43 ± 0.03 eV

[BH3-]/[NH+]=C\c1ccc(F)cc1
* BN/C=C1/C=CC(F)=CC1, barrier 1.16 ± 0.03 eV, energy change -0.16 ± 0.03 eV
* FC1=CC2[BH2-][NH2+]C=C2C=C1, barrier 2.80 ± 0.03 eV, energy change +0.48 ± 0.03 eV
* BNCc1ccc(F)cc1, barrier 3.32 ± 0.03 eV, energy change -1.20 ± 0.03 eV
* [BH3-][NH+]=C=C1C=CC(F)C=C1, barrier 4.86 ± 0.03 eV, energy change +2.07 ± 0.03 eV

C#C/C(C#CC)=N/OC
* C#CC(=C=C(C)C)N=O, barrier 2.92 ± 0.03 eV, energy change +0.10 ± 0.03 eV

C/C=C(\C)OCSC=N
* C=C1OCSCNC1C, barrier 2.46 ± 0.03 eV, energy change -0.23 ± 0.03 eV